Isomers, calculated energies in kcal/mol (gas phase, electronic energies; best shapes found; machine-learned potential, ±0.6 kcal/mol)

isomer,energy
C=C=CB[Si](C)(F)NN,0.0
C=C1CB1[Si](C)(F)NN,7.9
C[Si]1(F)N[NH2+]CC2=[B-]1C2,33.3